Isomers, calculated energies in kcal/mol (gas phase, electronic energies; best shapes found)

[CH-]=C(C)C(N)=O < [CH-]=C(N)C(C)=O < C#CC(C)(N)[O-] < CC1(N)[C-]=CO1 < C#CC([CH2-])(N)O
0.0, 14.2 ± 0.4, 20.7 ± 0.4, 43.7 ± 0.4, 49.3 ± 0.4

---

C=C(C)C/C(C)=N/NC < C=C(C)/C=C(\C)NNC < C=C(C=C(C)C)NNC
0.0, 9.8 ± 0.6, 10.1 ± 0.6

---

C=CC(=N)C/N=C\C < C=C=C(N)C/N=C\C < C=NC(C)CC#CN
0.0, 18.0 ± 0.6, 21.6 ± 0.6

---

CCS/C(CC)=C(\C=O)CCl < CCS/C(CC)=C(O)/C=C/Cl < CCS/C(CC)=C1\OC1CCl < CC/[S+]=C(CC)\C([O-])=C/CCl
0.0, 2.9 ± 0.8, 30.1 ± 0.8, 41.5 ± 2.1